[3,3] sigmatropic shift, calculated reaction energy and barrier (gas phase, no zero-point energy; closed-shell steps only)

(reaction energy, barrier; kcal/mol)
C#CSC(S)(C(=C)C)C(=O)Cl | C/C(CC=C=S)=C(/S)C(=O)Cl | -21.2 ± 0.8 | 19.1 ± 0.8
O=CCN=C=CCCBr | C=COC(C#N)CCBr | -14.0 ± 0.6 | 34.7 ± 0.6
C=C(NC)NN=C=CC | CNC(=N)CC(C)C#N | -63.5 ± 0.6 | 14.1 ± 0.7
CN(O/C(O)=C\N)C(O)=S | C/N=C(\O)SC(N)C(=O)O | -53.5 ± 0.7 | 14.9 ± 0.7
C#CC1=CCN=C1C=O | C1=C=COC=C=NCC=1 | +50.8 ± 0.6 | 64.1 ± 0.6
C=COCC(=C)C1(Cl)OCO1 | C=C(CCC=O)C1(Cl)OCO1 | -18.1 ± 0.8 | 35.9 ± 0.8
C=CCC(Cl)(C=C)OC | C=CCC/C=C(\Cl)OC | +1.7 ± 0.6 | 37.2 ± 0.6
CN(O/C(O)=C\N)C(O)=S | C/N=C(/O)SC(N)C(=O)O | -55.7 ± 0.7 | 13.6 ± 0.7
C#CSC(S)(C(=C)C)C(=O)Cl | C/C(CC=C=S)=C(\S)C(=O)Cl | -20.8 ± 0.8 | 20.7 ± 0.8
C=CC(C)(S)C(=C)C#N | C=C=C=NC/C=C(/C)S | +41.4 ± 0.6 | 59.0 ± 0.6
C#CC1(OC#N)CC1 | O=C=NC=C=C1CC1 | -19.4 ± 0.6 | 26.9 ± 0.6
C=CC(=O)C(O)N=S | O=C=CCS/N=C\O | -20.9 ± 2.1 | 16.5 ± 2.1